Calculated reactions (electronic energies, gas phase; products apart; closed-shell steps only)

C[SiH2]N1C[CH:3]([CH3:4])[S:2]C1=[CH2:1] → C[SiH2]N(C[CH:3]=[CH2:4])C([CH3:1])=[S:2] (rearrangement): broken S2–C3, C4–H5; formed C1–H5; barrier 60.0 ± 0.6 kcal/mol   ΔE 6.2 ± 0.6 kcal/mol

C=C1N([SiH2]C)C[CH:2]([CH3:3])[S:1]1 → C=C(N(C[CH:2]=[CH2:3])[SiH2]C)[SH:1] (rearrangement): broken S1–C2, C3–H4; formed S1–H4; barrier 79.3 ± 2.1 kcal/mol   ΔE 25.1 ± 0.6 kcal/mol

C[SiH2][N:4]1C(=[CH2:1])S[CH:2](C)[CH2:3]1 → C[SiH2]/[N:4]=C(/S[C:2](C)=[CH2:3])[CH3:1] (rearrangement): broken C2–H5, C3–N4; formed C1–H5; barrier 86.4 ± 2.1 kcal/mol   ΔE 9.7 ± 0.6 kcal/mol

CO[CH:1](CF)[CH2:2][F:3] → CO[C:1](CF)=[CH2:2].[FH:3] (loss of hydrogen fluoride): broken C1–H4, C2–F3; formed F3–H4; barrier 65.9 ± 0.5 kcal/mol   ΔE 6.4 ± 0.5 kcal/mol

C[O:1][CH:2](CF)[CH2:3]F → C[OH:1].FC/[CH:2]=[CH:3]/F (loss of methanol): broken O1–C2, C3–H4; formed O1–H4; barrier 75.6 ± 0.5 kcal/mol   ΔE 16.8 ± 0.5 kcal/mol

C[O:1][CH:2](CF)[CH2:3]F → C[OH:1].FC/[CH:2]=[CH:3]\F (loss of methanol): broken O1–C2, C3–H4; formed O1–H4; barrier 76.2 ± 0.5 kcal/mol   ΔE 17.0 ± 0.5 kcal/mol

COC([CH2:1][F:2])[CH2:3]F → CO[C@@H]1[CH2:1][C@H:3]1F.[FH:2] (loss of hydrogen fluoride): broken C1–F2, C3–H4; formed C1–C3, F2–H4; barrier 92.0 ± 0.5 kcal/mol   ΔE 20.9 ± 0.5 kcal/mol

FCC(O[CH3:1])[CH2:2][F:3] → FCC1O[CH2:1][CH2:2]1.[FH:3] (loss of hydrogen fluoride): broken C1–H4, C2–F3; formed C1–C2, F3–H4; barrier 94.5 ± 0.5 kcal/mol   ΔE 10.0 ± 0.5 kcal/mol

CO[CH:1]([CH2:2]F)[CH2:3][F:4] → CO[CH:1]=[CH2:3].F[CH2:2][F:4] (fragmentation): broken C1–C2, C3–F4; formed C2–F4; barrier 105.4 ± 0.5 kcal/mol   ΔE 14.6 ± 0.5 kcal/mol